Calculated reaction path (electronic energies, gas phase; ±0.5 kcal/mol)

C/C(F)=C(/F)C#N → [C-]#[N+]/C(F)=C(\C)F ([1,2] shift of a group)

10
reactant, positions in Å
C -0.9 -0.2 1.0
C 0.1 -0.7 -0.0
F 0.1 -2.1 -0.1
C 0.9 -0.1 -0.8
F 1.7 -0.7 -1.6
C 0.9 1.4 -0.8
N 1.0 2.5 -0.9
H -1.9 -0.5 0.7
H -0.7 -0.5 2.0
H -0.9 0.9 0.9

10
transition state, 56 kcal/mol above the reactant
C -0.9 -0.1 0.9
C 0.1 -0.6 0.1
F 0.4 -1.9 0.3
C 0.8 -0.0 -0.9
F 1.8 -0.7 -1.6
C 0.6 1.4 -1.5
N 1.2 1.7 -0.5
H -1.8 -0.7 0.9
H -0.6 -0.1 2.0
H -1.2 1.0 0.6

10
product, 22 kcal/mol relative to the reactant
C -0.9 -0.2 1.0
C 0.3 -0.7 0.2
F 0.7 -1.9 0.6
C 0.9 -0.0 -0.7
F 2.0 -0.6 -1.3
C 0.4 2.3 -1.7
N 0.6 1.2 -1.2
H -1.7 -0.9 0.8
H -0.7 -0.1 2.0
H -1.2 0.8 0.6

Changing bonds at start, saddle and product (Å; atoms numbered as listed): C4–C6 1.42, 1.56, 2.54; C4–N7 2.58, 1.81, 1.37


C=C[C@@H]1C[C@@H](OC)C1 → C=C(C/C=C\C)OC

20
reactant, positions in Å
C -1.8 1.7 -1.3
C -1.4 0.4 -1.7
C -1.0 -0.7 -0.9
C -0.7 -0.4 0.6
C 0.8 -0.2 0.2
O 1.8 -0.8 1.1
C 1.9 -0.0 2.3
C 0.6 -1.0 -1.0
H -2.1 2.4 -2.0
H -1.8 1.9 -0.3
H -1.4 0.2 -2.8
H -1.6 -1.6 -1.1
H -1.2 0.4 1.1
H -0.8 -1.3 1.2
H 1.0 0.8 0.0
H 2.2 1.0 2.1
H 0.9 0.0 2.8
H 2.6 -0.5 2.9
H 0.8 -2.1 -0.9
H 1.1 -0.7 -1.9

20
transition state, 57 kcal/mol above the reactant
C -1.0 1.5 -0.7
C -1.7 0.4 -1.2
C -1.6 -0.9 -0.7
C -0.7 -1.0 0.5
C 0.7 -0.6 0.0
O 1.7 -0.3 1.1
C 1.4 0.9 1.7
C 1.3 -1.4 -1.0
H -0.9 2.4 -1.2
H -1.0 1.6 0.4
H -2.2 0.5 -2.2
H -2.1 -1.7 -1.1
H -1.0 -0.4 1.4
H -0.6 -2.1 0.8
H 0.4 0.5 -0.5
H 1.5 1.8 1.0
H 0.5 1.0 2.2
H 2.2 1.0 2.5
H 0.7 -2.0 -1.6
H 2.4 -1.4 -1.2

20
product, -5 kcal/mol relative to the reactant
C -1.6 1.8 -1.1
C -1.9 0.4 -1.3
C -1.4 -0.6 -0.6
C -0.4 -0.5 0.5
C 1.0 -0.9 0.2
O 1.9 -1.2 1.2
C 1.8 -0.2 2.2
C 1.5 -1.2 -1.1
H -1.3 2.3 -2.1
H -2.4 2.4 -0.7
H -2.6 0.2 -2.1
H -1.6 -1.6 -0.9
H -0.4 0.5 0.9
H -0.7 -1.2 1.3
H -0.7 2.0 -0.4
H 2.0 0.8 1.8
H 0.9 -0.2 2.8
H 2.7 -0.5 2.9
H 0.8 -1.1 -1.9
H 2.5 -1.5 -1.2

Bond lengths, start to saddle to product (Å; atoms in order): C3–C8 1.56, 2.95, 2.90; C5–H15 1.10, 1.20, 3.48; C1–H15 3.22, 1.75, 1.09


CO/C(C)=C/C(C)F → C=C(/C=C/C)OC.F (loss of hydrogen fluoride)

19
reactant, positions in Å
C -0.6 -1.7 2.4
O 0.1 -1.5 1.2
C -0.2 -0.4 0.4
C -1.7 -0.0 0.4
C 0.8 0.1 -0.2
C 0.7 1.2 -1.2
C 1.6 1.0 -2.4
F 1.0 2.4 -0.6
H -0.2 -2.5 2.9
H -1.7 -1.9 2.2
H -0.6 -0.8 3.1
H -1.8 0.8 -0.3
H -2.0 0.3 1.4
H -2.3 -0.9 0.1
H 1.8 -0.3 -0.0
H -0.3 1.3 -1.6
H 1.3 0.1 -2.9
H 1.5 1.9 -3.1
H 2.6 0.9 -2.0

19
transition state, 43 kcal/mol above the reactant
C -0.5 -1.1 2.8
O 0.3 -1.1 1.6
C -0.1 -0.6 0.5
C -1.4 0.1 0.5
C 0.8 -0.5 -0.5
C 0.5 0.2 -1.6
C 1.5 0.7 -2.6
F -0.2 2.2 -0.7
H 0.1 -1.6 3.6
H -1.4 -1.6 2.7
H -0.7 -0.1 3.2
H -1.0 1.2 0.1
H -2.0 0.1 1.4
H -2.0 -0.2 -0.4
H 1.8 -0.8 -0.3
H -0.6 0.4 -1.9
H 1.2 0.4 -3.6
H 1.4 1.8 -2.5
H 2.5 0.4 -2.4

19
product, 4 kcal/mol relative to the reactant
C -0.3 -0.8 2.8
O 0.4 -0.7 1.6
C -0.2 -0.5 0.5
C -1.5 -0.3 0.4
C 0.7 -0.4 -0.6
C 0.6 0.2 -1.8
C 1.5 0.2 -2.9
F -0.9 2.6 1.1
H 0.4 -1.0 3.6
H -1.1 -1.5 2.7
H -0.8 0.2 3.0
H -1.0 1.7 0.8
H -2.2 -0.3 1.2
H -2.0 -0.1 -0.6
H 1.7 -1.0 -0.5
H -0.3 0.8 -1.9
H 1.1 -0.2 -3.8
H 1.8 1.3 -3.2
H 2.4 -0.4 -2.7

Changing bonds at start, saddle and product (Å; atoms numbered as listed): C4–H12 1.08, 1.18, 2.08; C6–F8 1.41, 2.29, 4.03; F8–H12 3.29, 1.50, 0.93